Calculated relative energies of isomers, kcal/mol (gas phase, electronic energies; best shapes found; machine-learned potential, ±0.5 kcal/mol)

isomer,energy
CC1(S)COC1=O,0.0
COC(=O)C(C)=S,1.5
CSC1(C)OC1=O,14.4
C=C1SC1(O)OC,34.3

isomer,energy
FC(F)(F)CC1[SiH2]S1,0.0
FC(F)(F)CC([SiH3])=S,21.2
FC(F)(F)/C=C(/[SiH3])S,22.2
FC(F)(F)CC(=[SiH2])S,37.5